Calculated barriers (gas phase, electronic energies; relative to separate molecules; closed-shell steps only)

Reactions of BN1C=CC=C1O.N#CC1=NNS1
* BN1C=CC(C(=N)C2=NNS2)C1=O, activation energy 59 ± 4 kJ/mol
* BN1[C@@H]2C=C[C@@]1(O)N=C2C1=NNS1, activation energy 117 ± 4 kJ/mol
* BN1C=CC=C1OC(=N)C1=NNS1, activation energy 201 ± 4 kJ/mol

---

Reactions of C=C1OC1=S
* C=C([O-])C#[S+], activation energy 45 ± 1 kJ/mol
* C=C1SC1=O, activation energy 87 ± 2 kJ/mol

---

Reactions of CC1(N)CN=C1NN
* C=N/C(NN)=C(\C)N, activation energy 137 ± 2 kJ/mol
* C=N/C(NN)=C(/C)N, activation energy 180 ± 2 kJ/mol
* CC1(N)CN/C1=N/N, activation energy 269 ± 2 kJ/mol
* C[C@@]12CN[C@]1(NN)N2, activation energy 316 ± 2 kJ/mol

---

Reactions of [OH2+]/N=C(/CF)CBr
* FC[N+]#CCBr.O, activation energy 54 ± 2 kJ/mol
* FCC#[N+]CBr.O, activation energy 79 ± 2 kJ/mol

---

Reactions of C/N=c1/oc(Cl)cs1.OC1=COCP1
* C/N=C1/O[C@@H](Cl)[C@H]([C@H]2OCPC2=O)S1, activation energy 118 ± 4 kJ/mol

---

Reactions of CC1=CCCOCC1=O
* C=C/C=C(/C)C(=O)CO, activation energy 266 ± 2 kJ/mol
* C=C(O)/C(C)=C\CC=O, activation energy 286 ± 2 kJ/mol
* CC1=C2OC2OCCC1, activation energy 291 ± 2 kJ/mol
* C[C@@H]1C(=O)[C@H]2OCC[C@@H]12, activation energy 327 ± 2 kJ/mol
* CC1=C(O)COCC=C1, activation energy 363 ± 9 kJ/mol
* CC1=CCC[OH+]C=C1[O-], activation energy 372 ± 2 kJ/mol

---

Reactions of CC(F)ON(C#N)CCN
* CC(=O)F.N=C=NCCN, activation energy 135 ± 3 kJ/mol
* C=CN.CC(F)ON=C=N, activation energy 255 ± 3 kJ/mol
* CC(F)ON1CCNC1=N, activation energy 264 ± 3 kJ/mol

---

Reactions of CC1(Cl)CCOC=N1
* CC1=NC(Cl)OCC1, activation energy 168 ± 2 kJ/mol
* ClCC1CCOC=N1, activation energy 269 ± 2 kJ/mol
* C/C(CCCl)=N/C=O, activation energy 303 ± 2 kJ/mol
* [C-]#[N+]C(C)(Cl)CCO, activation energy 319 ± 2 kJ/mol
* C=CC(C)(Cl)NC=O, activation energy 340 ± 2 kJ/mol
* C=CC(C)(Cl)/N=C\O, activation energy 343 ± 2 kJ/mol